Computed barriers and reaction energies (gas phase, electronic energies; relative to separate molecules; products apart, ions in contact; machine-learned potential)

C(C[OH:1])C1CO1.C[P:3](C)(C)=[CH2:2] → C[P:3](C)(C)([O:1]CCC1CO1)[CH3:2] (addition): broken O1–H4; formed O1–P3, H4–C2; barrier 0.2 ± 0.8 kcal/mol   ΔE = -22.2 ± 0.8 kcal/mol

C[P:5](C)(C)=[CH2:4].[CH2:1]1[O:2][CH2:3]1 → C[PH:5](C)(C)[CH2:4][CH2:3][CH:1]=[O:2] (two become one): broken C1–H6, O2–C3; formed C3–C4, H6–P5; barrier 20.6 ± 0.6 kcal/mol   ΔE = -19.1 ± 0.6 kcal/mol

C1[O:1][CH2:2]1.CP(C)(=[CH2:3])[CH3:4] → CP(C)([CH2:3][CH2:2]C[OH:1])=[CH2:4] (two become one): broken O1–C2, C4–H5; formed O1–H5, C2–C3; barrier 22.2 ± 0.6 kcal/mol   ΔE = -41.7 ± 0.6 kcal/mol

C1[CH2:1][O:2]1.C[P:4](C)(C)=[CH2:3] → C[P:4]1(C)(C)[O:2]C[CH2:1][CH2:3]1 (two become one): broken C1–O2; formed C1–C3, O2–P4; barrier 41.5 ± 0.7 kcal/mol   ΔE = -58.1 ± 0.6 kcal/mol

C[P:5](C)(C)=[CH2:4].[CH2:1]1[O:2][CH2:3]1 → C[P:5](C)(C)([O:2][CH:3]=[CH2:1])[CH3:4] (two become one): broken C1–O2, C3–H6; formed O2–P5, H6–C4; barrier 48.8 ± 2.1 kcal/mol   ΔE = -41.8 ± 0.6 kcal/mol

C[P:4](C)(C)=[CH2:3].O1[CH2:1][CH2:2]1 → C[P:4]1(C)(C)[CH2:1]O[CH2:2][CH2:3]1 (two become one): broken C1–C2; formed C1–P4, C2–C3; barrier 69.4 ± 0.7 kcal/mol   ΔE = -22.4 ± 0.6 kcal/mol

C1OC1[CH:1]=[O:2].C[P:4](C)(C)=[CH2:3] → C[P:4]1(C)(C)[O:2][CH:1](C2CO2)[CH2:3]1 ([2+2] cycloaddition): formed C1–C3, O2–P4; barrier -5.5 ± 0.7 kcal/mol   ΔE = -31.7 ± 0.7 kcal/mol

C(=[O:1])[CH:2]1CO1.C[P:4](C)(C)=[CH2:3] → C[P:4](C)(C)([O:1]/C=[C:2]1\CO1)[CH3:3] (addition): broken C2–H5; formed O1–P4, H5–C3; barrier 17.8 ± 0.7 kcal/mol   ΔE = -4.2 ± 0.7 kcal/mol

C1OC1[CH:1]=[O:2].CP(C)(=[CH2:3])[CH3:4] → CP(C)([CH2:3][O:2][CH2:1]C1CO1)=[CH2:4] (addition): broken C4–H5; formed C1–H5, O2–C3; barrier 58.1 ± 0.7 kcal/mol   ΔE = 1.2 ± 0.7 kcal/mol

C1OC1C[NH2:1].C[P:3](C)(C)=[CH2:2] → C[P:3](C)(C)([NH:1]CC1CO1)[CH3:2] (addition): broken N1–H4; formed N1–P3, H4–C2; barrier 19.5 ± 0.7 kcal/mol   ΔE = -7.7 ± 0.7 kcal/mol

C[P:4](C)(C)=[CH2:3].NCC1[O:1][CH2:2]1 → C[P:4]1(C)(C)[O:1]C(CN)[CH2:2][CH2:3]1 (two become one): broken O1–C2; formed O1–P4, C2–C3; barrier 38.2 ± 0.9 kcal/mol   ΔE = -58.9 ± 0.7 kcal/mol

C[P:5](C)(C)=[CH2:4].NC[CH:1]1[O:2][CH2:3]1 → C[P:5](C)(C)([O:2][C:1](CN)=[CH2:3])[CH3:4] (two become one): broken C1–H6, O2–C3; formed O2–P5, H6–C4; barrier 49.7 ± 2.2 kcal/mol   ΔE = -41.0 ± 0.7 kcal/mol

C1[O:1][CH:2]1C[NH2:3].O=[N+]([O-])[OH:4] → C([OH:1])[CH:2]1C[NH2+:3]1.O=[N+]([O-])[O-:4] (exchange): broken O1–C2, O4–H5; formed O1–H5, C2–N3; barrier 22.9 ± 0.6 kcal/mol   ΔE = 9.8 ± 0.6 kcal/mol

NC[CH:2]1O[CH2:1]1.O[N+](=[O:3])[O-:4] → NC[CH:2]1O[CH2:1][O:4]N(O)[O:3]1 (two become one): broken C1–C2; formed C1–O4, C2–O3; barrier 71.7 ± 0.6 kcal/mol   ΔE = -21.2 ± 0.7 kcal/mol

C[C:1](C1CO1)=[CH2:2].[O-][N+]([OH:3])=[O:4] → C[C:1](C1CO1)([CH3:2])[O:4][N+]([O-])=[O:3] (addition): broken O3–H5; formed C1–O4, C2–H5; barrier 23.8 ± 0.7 kcal/mol   ΔE = -17.1 ± 0.7 kcal/mol

C[C:1](C1CO1)=[CH2:2].O[N+](=[O:3])[O-:4] → C[C@@:1]1([C@H]2CO2)[CH2:2][O:3]N(O)[O:4]1 ([3+2] cycloaddition): formed C1–O4, C2–O3; barrier 28.9 ± 0.7 kcal/mol   ΔE = -9.9 ± 0.7 kcal/mol

C=C(C)C1[CH2:1][O:2]1.O=[N+](O)[O-:3] → C=C(C)C([CH2:1][O:3][N+](=O)O)[O-:2] (two become one): broken C1–O2; formed C1–O3; barrier 56.9 ± 2.1 kcal/mol   ΔE = 48.4 ± 2.1 kcal/mol

C1OC1[CH2:1][Cl:2].C[N+](=[CH2:3])[O-:4] → CN([CH2:3][Cl:2])[O:4][CH2:1]C1CO1 (two become one): broken C1–Cl2; formed C1–O4, Cl2–C3; barrier 31.8 ± 0.6 kcal/mol   ΔE = -14.0 ± 0.6 kcal/mol

C[N+](=[CH2:3])[O-:4].ClCC1[CH2:1][O:2]1 → CN1[CH2:3][O:2]C(CCl)[CH2:1][O:4]1 (two become one): broken C1–O2; formed C1–O4, O2–C3; barrier 46.4 ± 0.7 kcal/mol   ΔE = -38.4 ± 0.6 kcal/mol

C[N+](=[CH2:3])[O-:4].ClCC1[CH2:1][O:2]1 → CN([CH:3])[O:4][CH2:1]C(CCl)[OH:2] (two become one): broken C1–O2, C3–H5; formed C1–O4, O2–H5; barrier 47.6 ± 0.6 kcal/mol   ΔE = -3.8 ± 0.6 kcal/mol

C[N+](=[CH2:3])[O-:4].ClC[CH:2]1C[O:1]1 → CN1[CH2:3][O:1]C[CH:2](CCl)[O:4]1 (two become one): broken O1–C2; formed O1–C3, C2–O4; barrier 49.1 ± 0.7 kcal/mol   ΔE = -36.8 ± 0.6 kcal/mol

C=[N+]([CH3:3])[O-:4].ClCC1[CH2:1][O:2]1 → C=[N+]([CH2-:3])[O:4][CH2:1]C(CCl)[OH:2] (two become one): broken C1–O2, C3–H5; formed C1–O4, O2–H5; barrier 60.0 ± 0.7 kcal/mol   ΔE = 5.5 ± 0.6 kcal/mol

C[N+](=[CH2:2])[O-:3].FCC1O[CH2:1]1 → CN([CH2:2][C@@H:1]1O[C@H]1CF)[OH:3] (addition): broken C1–H4; formed C1–C2, H4–O3; barrier 42.5 ± 0.7 kcal/mol   ΔE = -23.9 ± 0.6 kcal/mol

C=[N+](C)[O-:3].FCC1[CH2:1][O:2]1 → C=[N+](C)[O:3][CH2:1]C(CF)[O-:2] (two become one): broken C1–O2; formed C1–O3; barrier 47.5 ± 0.6 kcal/mol   ΔE = 16.0 ± 0.6 kcal/mol

C[N+](=[CH2:3])[O-:4].FC[CH:2]1C[O:1]1 → CN1[CH2:3][O:1]C[CH:2](CF)[O:4]1 (two become one): broken O1–C2; formed O1–C3, C2–O4; barrier 48.5 ± 0.7 kcal/mol   ΔE = -39.1 ± 0.6 kcal/mol

C1OC1[CH3:1].C[N+](=[CH2:2])[O-:3] → CN([CH2:2][CH2:1]C1CO1)[OH:3] (addition): broken C1–H4; formed C1–C2, H4–O3; barrier 42.7 ± 0.6 kcal/mol   ΔE = -20.8 ± 0.6 kcal/mol

CC1[CH2:1][O:2]1.C[N+]([O-])=[CH2:3] → CC([CH2:1][CH2:3][N+](C)=O)[O-:2] (two become one): broken C1–O2; formed C1–C3; barrier 45.1 ± 0.6 kcal/mol   ΔE = 14.5 ± 2.1 kcal/mol

CC1[CH2:1][O:2]1.C[N+](=[CH2:3])[O-:4] → CC1[CH2:1][O:4]N(C)[CH2:3][O:2]1 (two become one): broken C1–O2; formed C1–O4, O2–C3; barrier 47.4 ± 0.6 kcal/mol   ΔE = -39.7 ± 0.6 kcal/mol

C[CH:2]1C[O:1]1.C[N+](=[CH2:3])[O-:4] → CN([CH:3])[O:4][CH:2](C)C[OH:1] (two become one): broken O1–C2, C3–H5; formed O1–H5, C2–O4; barrier 50.5 ± 0.6 kcal/mol   ΔE = 1.5 ± 0.6 kcal/mol

C[N+](=[CH2:6])[O-:7].C[S:4](=O)([CH:1]1[O:2][CH2:3]1)=[O:5] → CN([CH2:6][O:5][S:4](C)=O)[O:7][CH2:3][CH:1]=[O:2] (two become one): broken C1–S4, O2–C3; formed C3–O7, O5–C6; barrier 15.4 ± 0.8 kcal/mol   ΔE = -24.6 ± 0.8 kcal/mol

CS(=O)(=O)C1[CH2:1][O:2]1.C[N+](=[CH2:3])[O-:4] → CN1[CH2:3][O:2]C(S(C)(=O)=O)[CH2:1][O:4]1 (two become one): broken C1–O2; formed C1–O4, O2–C3; barrier 39.2 ± 0.8 kcal/mol   ΔE = -38.6 ± 0.8 kcal/mol

C=[N+](C)[O-:3].CS(=O)(=O)C1[CH2:1][O:2]1 → C=[N+](C)[O:3][CH2:1]C(S(C)(=O)=O)[O-:2] (two become one): broken C1–O2; formed C1–O3; barrier 42.5 ± 0.8 kcal/mol   ΔE = 2.4 ± 0.8 kcal/mol

C[N+](=[CH2:3])[O-:4].C[S:1](=O)(C1CO1)=[O:2] → CN1[CH2:3][O:2][S:1](C)(=O)(C2CO2)[O:4]1 ([3+2] cycloaddition): formed S1–O4, O2–C3; barrier 42.6 ± 0.8 kcal/mol   ΔE = 35.0 ± 0.8 kcal/mol

C[N+](=[CH2:2])[O-:3].O=S(=O)(C1CO1)[CH3:1] → CN([CH2:2][CH2:1]S(=O)(=O)C1CO1)[OH:3] (addition): broken C1–H4; formed C1–C2, H4–O3; barrier 42.7 ± 0.8 kcal/mol   ΔE = -20.1 ± 0.8 kcal/mol

C[N+](=[CH2:2])[O-:3].FC(F)C1O[CH2:1]1 → CN([CH2:2][C@@H:1]1O[C@@H]1C(F)F)[OH:3] (addition): broken C1–H4; formed C1–C2, H4–O3; barrier 44.0 ± 0.7 kcal/mol   ΔE = -19.8 ± 0.7 kcal/mol

C1OC1[C:1]#[N:2].C[N+](=[CH2:3])[O-:4] → CN1[CH2:3][N:2]=[C:1](C2CO2)[O:4]1 ([3+2] cycloaddition): formed C1–O4, N2–C3; barrier 12.1 ± 0.6 kcal/mol   ΔE = -26.4 ± 0.6 kcal/mol

C=[N+:4](C)[O-:5].N#C[CH:3]1[CH2:1][O:2]1 → C=[N:4]C.N#C[CH:3]=[O:5].[CH2:1]=[O:2] (loss of formaldehyde): broken C1–C3, O2–C3, N4–O5; formed C3–O5; barrier 45.2 ± 0.7 kcal/mol   ΔE = -25.8 ± 0.6 kcal/mol

C=[N+]([CH3:3])[O-:4].N#CC1[O:1][CH2:2]1 → C=[N+]([CH2-:3])[O:4][CH2:2]C(C#N)[OH:1] (two become one): broken O1–C2, C3–H5; formed O1–H5, C2–O4; barrier 50.1 ± 0.6 kcal/mol   ΔE = 5.0 ± 0.7 kcal/mol

C[N+](=[CH2:3])[O-:4].N#C[CH:1]1O[CH2:2]1 → CN1[CH2:3][CH:1](C#N)O[CH2:2][O:4]1 (two become one): broken C1–C2; formed C1–C3, C2–O4; barrier 52.8 ± 0.6 kcal/mol   ΔE = -43.4 ± 0.7 kcal/mol